Easiest reactions found, calculated (electronic energies, gas phase; products apart; from a machine-learned potential, ±0.6 kcal/mol)

reaction, barrier, reaction energy (kcal/mol)
C=C(F)C(Br)/N=C/C -> C[C@H]1C[C@](F)(Br)C=N1 | 54.2 | -17.6
C=C(F)C(Br)/N=C/C -> C[C@H]1C[C@@H](F)C(Br)=N1 | 78.8 | -17.4
CCOC(=O)C(N)CC -> C=C.CCC(N)C(=O)O | 53.9 | +18.9
CCOC(=O)C(N)CC -> CCO/C(O)=C(\N)CC | 78.2 | +26.4
CCOC(=O)C(N)CC -> CCC(N)=C=O.CCO | 84.1 | +46.8
CCOC(=O)C(N)CC -> C=O.CCC(N)C(C)=O | 97.6 | +31.6
CCOC(=O)C(N)CC -> CC.CCOC(=O)C=N | 112.0 | +21.1